Computed reactions, easiest found (electronic energies, gas phase; products apart; closed-shell steps only; from a machine-learned potential)

reaction, reaction energy, barrier (kJ/mol)
CC1=N[C@H](C)[C@@H]2C(=O)N2C1 >> CC1=NC(C)C=NC1.[C-]#[O+]  -74 ± 3  125 ± 3
C[C@]1(N)C[C@H](S)ONC1=O >> C[C@]1(N)C[C@@H](ON)SC1=O  -6 ± 3  141 ± 3
C[C@]1(N)C[C@H](S)ONC1=O >> C[C@]1(N)C[C@H](S)ON=C1O  25 ± 3  199 ± 3
C[C@]1(N)C[C@H](S)ONC1=O >> CC1(N)C=CONC1=O.S  82 ± 3  295 ± 3
CC(C=O)C(C)(C)NN >> C/C=C/O.CC(C)=NN  76 ± 3  143 ± 3
CC(C=O)C(C)(C)NN >> C/C(=C/O)C(C)(C)NN  31 ± 3  307 ± 3
C=NC(C)(OC(=C)O)SCS >> CC1(SCS)NCCC(=O)O1  -168 ± 3  108 ± 3
C=NC(C)(OC(=C)O)SCS >> C=NC(=C)SCS.CC(=O)O  -51 ± 3  117 ± 3
C=NC(C)(OC(=C)O)SCS >> C=C(O)O/C(C)=N\C.S=CS  28 ± 3  135 ± 3
C=NC(C)(OC(=C)O)SCS >> C=C=O.C=NC(C)=O.SCS  63 ± 3  146 ± 3
C=NC(C)(OC(=C)O)SCS >> C=C=O.C=NC(C)(O)SCS  33 ± 3  184 ± 3
C=NC(C)(OC(=C)O)SCS >> C=NC(C)(OC(=C)O)[SH+]C[S-]  150 ± 3  189 ± 3
C=NC(C)(OC(=C)O)SCS >> C=NC(C)(OC(C)=O)SCS  -101 ± 3  208 ± 3
CS(=O)CC=[N+]=[N-] >> CS1(=O)=NN=CC1  54 ± 2  124 ± 2
CS(=O)CC=[N+]=[N-] >> C[S+](O)/C=C\N=[N-]  105 ± 2  201 ± 2
CS(=O)CC=[N+]=[N-] >> [CH2-][S+](O)CC=[N+]=[N-]  117 ± 2  213 ± 2
CS(=O)CC=[N+]=[N-] >> CS(=O)/C=C\N=N  36 ± 2  230 ± 2
CS(=O)CC=[N+]=[N-] >> CSC/C=N\N=O  69 ± 2  232 ± 2
CS(=O)CC=[N+]=[N-] >> CS(=O)/C=C/N=N  27 ± 2  235 ± 2
CS(=O)CC=[N+]=[N-] >> O=S1CC=NNC1  -47 ± 2  239 ± 2
CS(=O)CC=[N+]=[N-] >> CN=[N+]=CCS[O-]  109 ± 9  269 ± 9
C/C=N/C(C)=N/CC >> CCN1C(C)=NC1C  28 ± 2  132 ± 2
C/C=N/C(C)=N/CC >> C.C=NC(=C)/N=C/C  104 ± 2  341 ± 2
C/C(O)=C1\C(=S)C\C1=C/O >> CC(=O)C1=C(CO)CC1=S  -22 ± 3  132 ± 3
C1CC2(CNO1)CO2 >> O=C1CCNOCC1  -100 ± 2  252 ± 9
C1CC2(CNO1)CO2 >> N=CC1(CCO)CO1  -109 ± 2  254 ± 9
C1CC2(CNO1)CO2 >> OCC1=CCONC1  -36 ± 2  263 ± 2
C1CC2(CNO1)CO2 >> OCC1=CNOCC1  -46 ± 2  273 ± 2
C1CC2(CNO1)CO2 >> OC[C@]12CNO[C@H]1C2  5 ± 2  300 ± 3
C1CC2(CNO1)CO2 >> C=CC1(CNO)CO1  53 ± 2  339 ± 2
C1CC2(CNO1)CO2 >> O[C@H]1C[C@@]2(CN1)CO2  -148 ± 2  351 ± 9